Calculated reactions, lowest barriers found (gas phase, electronic energies; reactants and products apart; closed-shell steps only)

# CS(=O)CC(C)([O-])O

| product | barrier (kJ/mol) | reaction energy (kJ/mol) |
|---|---|---|
| C=S([O-])CC(C)(O)O | 49 ± 2 | +39 ± 2 |
| C/S([O-])=C/C(C)(O)O | 172 ± 2 | +65 ± 3 |
| [CH2-]C(O)(O)CS(C)=O | 203 ± 2 | +143 ± 2 |
| COC(C)(O)CS[O-] | 238 ± 2 | +35 ± 2 |

* * *

# COC12CN1B2N

| product | barrier (kJ/mol) | reaction energy (kJ/mol) |
|---|---|---|
| C=C(/N=B/N)OC | 145 ± 2 | -103 ± 2 |
| C/[O+]=C1\C2N[B-]12N | 241 ± 2 | -65 ± 2 |
| COC1CN1B=N | 275 ± 2 | +4 ± 2 |

* * *

# C/N=C(/S)NS.CNC(Cl)OC

| product | barrier (kJ/mol) | reaction energy (kJ/mol) |
|---|---|---|
| CNC(=S)NS.CNC(Cl)OC | 31 ± 4 | -89 ± 4 |
| C/N=C(\NS)N(C)C(Cl)OC.S | 167 ± 4 | -4 ± 4 |

* * *

# CC1=NCOC1SCO

| product | barrier (kJ/mol) | reaction energy (kJ/mol) |
|---|---|---|
| C=NC(C)(C=O)SCO | 198 ± 3 | +62 ± 3 |
| Cc1cocn1.OCS | 207 ± 3 | +27 ± 3 |
| C=O.CC1=NCOC1S | 231 ± 3 | +87 ± 3 |
| C=NC(C)C(=O)SCO | 241 ± 3 | +2 ± 3 |
| C[C-]1[NH+]=COC1SCO | 325 ± 3 | +186 ± 3 |
| C=N/C(C)=C(\O)SCO | 347 ± 3 | +43 ± 3 |

* * *

# C/C(F)=C\C(C)(C)CS

| product | barrier (kJ/mol) | reaction energy (kJ/mol) |
|---|---|---|
| CC1(C)CSC(C)(F)C1 | 225 ± 9 | -98 ± 3 |
| C/C(F)=C\C(C)C.C=S | 322 ± 3 | +108 ± 3 |

* * *

# CO/C(C)=N\C1(Cl)CO1

| product | barrier (kJ/mol) | reaction energy (kJ/mol) |
|---|---|---|
| COC(C)(Cl)/N=C1/CO1 | 142 ± 3 | +26 ± 3 |
| CO/C(C)=N\C(=O)CCl | 173 ± 3 | -142 ± 3 |
| COC(C)/N=C(/Cl)C=O | 193 ± 3 | -44 ± 3 |
| C=C(NC1(Cl)CO1)OC | 271 ± 3 | +36 ± 3 |
| COC/C(Cl)=N/C(C)=O | 319 ± 3 | -105 ± 3 |

* * *

# C=NCN(C)S

| product | barrier (kJ/mol) | reaction energy (kJ/mol) |
|---|---|---|
| CN1CNCS1 | 161 ± 2 | -58 ± 2 |
| C=NC.C=NS | 196 ± 2 | +72 ± 2 |

* * *

# CCC(C)(N)CCl

| product | barrier (kJ/mol) | reaction energy (kJ/mol) |
|---|---|---|
| CCCC(C)(N)Cl | 233 ± 2 | -25 ± 2 |
| CCC(C)([NH3+])[CH-]Cl | 292 ± 2 | +268 ± 2 |
| C=C(CC)CCl.N | 312 ± 2 | +73 ± 2 |
| C/C=C(/C)CCl.N | 328 ± 2 | +68 ± 2 |
| CCC(C)=N.CCl | 411 ± 2 | +73 ± 2 |